Calculated relative energies of isomers, kcal/mol (gas phase, electronic energies; best shapes found; ±0.6 kcal/mol)

O=C(F)CCCCCl < O[C@@]1(F)CCC[C@H]1Cl < CCCC(Cl)C(=O)F < O[C@H]1CC[C@@H](Cl)[C@H]1F
0.0, 1.3, 4.7, 18.8

---

CCC1(CC)CNC(=N)C1 < CCC(CC)(CN)CC#N < CCC1(CC)C[C]NC1N
0.0, 7.3, 43.4

---

CN1CC(=S)C(O)=C1NO < CN1CC(=S)C(=O)C1NO < CNCC(=S)C(=O)/C=N/O < CNCC(=S)C(=O)/C=N\O
0.0, 11.9, 13.9, 16.6

---

O=[N+]([O-])/C=C/C#[N+]CO < O=[N+](O)C=C=C=NCO < O=[N+]([O-])C1C=C=NC[OH+]1
0.0, 26.5, 47.6

---

CC1(CP)CC[Si](C)(C)C1 < CC[Si](C)(C)C/C(C)=C\P < CC[Si](C)(C)CC(C)C=P
0.0, 11.3, 15.7

---

CC(C#N)/C=C/C=C=O < C[C@@H](C#N)[C@@H]1C=CC1=O < CC=C=NC1C=CC1=O < C[C@@H](C#N)[C@@]12C=C[C@@H]1O2
0.0, 2.4, 35.0, 47.9

---

CC1S[BH-](C#[O+])CNC1[SiH3] < C=N[C@@H]([SiH3])[C@H](C)S[BH2-]C#[O+] < C=N[C@@H]([SiH3])[C@H](C)SBC=O < C=NC1[SiH2]C(=O)[BH2-][SH+]C1C
0.0, 17.6, 21.5, 34.2

---

CC1(O)CC=C(F)C1 < C=C(F)CCC(C)=O < CC(=O)C/C=C(\C)F < C/C=C(/F)CC(C)=O
0.0, 2.0, 2.2, 3.0

---

C=C(F)C(C)=O < O=C1CCC1F < C=C(O)C(=C)F < CC1(O)C=C1F
0.0, 7.8, 9.7, 48.1

---

C[C@@]1(F)[C@@H](CN)CC[C@@H]1O < CCC(=O)C(C)(F)CCN < C/C=C(/O)C(C)(F)CCN < CC(F)(CCN)C1(O)CC1
0.0, 2.2, 14.6, 18.5